Computed reactions, easiest found (gas phase, electronic energies; relative to separate molecules; products apart, ions in contact; closed-shell steps only)

reaction, reaction energy, barrier (kcal/mol)
C#C/C=C(\C=C(\C)O)N(C)O -> CN(O)C1=CC(C)(O)C=C=C1 | 20.5 ± 0.8 | 46.5 ± 0.8
COC1(CS)CN1 -> [CH2-]/[NH+]=C(/CS)OC | 25.0 ± 0.5 | 50.4 ± 0.6
COC1(CS)CN1 -> C/N=C(\CS)OC | -20.3 ± 0.5 | 64.4 ± 0.5
COC1(CS)CN1 -> C/N=C(/CS)OC | -16.8 ± 0.5 | 66.7 ± 0.5
COC1(CS)CN1 -> CNCC(=O)CS | -24.8 ± 0.5 | 74.0 ± 0.5
NB1CC1N.O=C1[C@@H]2C=N[C@H]12 -> NB1C[C@@H](N)OC2=CC=N[C@H]12 | -118.8 ± 0.8 | -1.1 ± 0.8
C=CC1(C(=C)N)CS1 -> C=C[C-]([S+]=C)C(=C)N | 30.9 ± 0.6 | 48.1 ± 0.6
C=CC1(C(=C)N)CS1 -> C=C=C(CS)C(=C)N | 12.6 ± 0.6 | 48.5 ± 2.1
C=CC1(C(=C)N)CS1 -> C=C/C(=C/S)C(=C)N | -2.0 ± 0.6 | 50.1 ± 2.1
C=CC1(C(=C)N)CS1 -> C=C(N)/C(C=S)=C/C | -1.5 ± 0.6 | 55.9 ± 2.1
C=CC1(C(=C)N)CS1 -> C=C/C(C=S)=C(/C)N | -7.9 ± 0.6 | 56.8 ± 2.1
C=CC1(C(=C)N)CS1 -> N=C1CCCC12CS2 | -21.1 ± 0.6 | 72.9 ± 2.1
C=C/C(O)=C(/C)S -> C/C=C(/O)C(C)=S | -4.8 ± 0.5 | 27.7 ± 0.5
C=C/C(O)=C(/C)S -> C=C[C@]1(O)S[C@H]1C | 1.2 ± 0.5 | 45.1 ± 0.5
C=C/C(O)=C(/C)S -> CC1(S)CC=C1O | 7.4 ± 0.5 | 50.0 ± 0.5
C=C/C(O)=C(/C)S -> C/C=C(\O)C(C)=S | -10.8 ± 0.5 | 51.5 ± 0.5
C=C/C(O)=C(/C)S -> C=C(S)/C(O)=C\C | 2.6 ± 0.5 | 70.1 ± 2.1
O=C1NN2CCC12O -> N=C=O.OC1=NCC1 | -25.7 ± 0.6 | 43.8 ± 0.6
O=C1NN2CCC12O -> O=C1CCNNC1=O | -28.3 ± 0.6 | 48.9 ± 0.6
O=C1NN2CCC12O -> OC1=NN2CCC12O | 11.9 ± 0.6 | 65.1 ± 0.6
C#C/C(N)=C(\C)NCF -> C=C=C(N)C(=C)NCF | 4.3 ± 0.6 | 49.1 ± 0.6
C#C/C(N)=C(\C)NCF -> C#C/C(N)=C(\C)N=C.F | 13.1 ± 0.6 | 50.5 ± 0.6
C#C/C(N)=C(\C)NCF -> C#C[C@]1(N)C[C@@H]1NCF | 18.5 ± 0.6 | 79.1 ± 0.6
C#C/C(N)=C(\C)NCF -> C=C1C(=N)C1(C)NCF | 21.5 ± 0.6 | 80.5 ± 2.1
C#C/C(N)=C(\C)NCF -> C#C[C-](N)C(=C)[NH2+]CF | 57.2 ± 0.6 | 86.2 ± 0.7
CC(=O)[NH+]1CC1(C)C -> CC1=[NH+]C(C)(C)CO1 | -28.2 ± 0.6 | 33.0 ± 0.6
CC(=O)[NH+]1CC1(C)C -> C=C=O.CC1(C)C[NH2+]1 | 18.9 ± 0.6 | 37.0 ± 0.6
CC(=O)[NH+]1CC1(C)C -> CC/C(C)=[NH+]\C(C)=O | -16.9 ± 0.6 | 45.5 ± 0.6
CC(=O)[NH+]1CC1(C)C -> C=[N+](C(C)=O)C(C)C | -1.4 ± 0.6 | 68.8 ± 0.6
CC(=O)[NH+]1CC1(C)C -> C=[NH+]C(C)(C)C(C)=O | -4.1 ± 0.6 | 69.4 ± 0.6
CC(=O)[NH+]1CC1(C)C -> C.CC(=O)[N+]1=C(C)C1 | 42.9 ± 0.6 | 80.7 ± 0.6
CC[Si](C)(C)C#CN(C)O -> CC[Si](C)(C)C(O)=C=NC | -35.2 ± 0.7 | 46.6 ± 2.2
CC[Si](C)(C)C#CN(C)O -> CC[Si](C)(C)C=C=[N+](C)[O-] | 7.0 ± 0.7 | 57.7 ± 0.7
CCB(N)CNN -> CCB(N)C=N.N | -11.4 ± 0.5 | 62.6 ± 0.5
CCB(N)CNN -> CC.NB1CNN1 | 8.4 ± 0.5 | 68.2 ± 0.6
CCB(N)CNN -> CC.N=BCNN | 33.8 ± 0.5 | 80.6 ± 0.5
CCB(N)CNN -> CCB=N.CNN | 32.1 ± 0.5 | 82.5 ± 0.5
CC1=C(O)C(C)(C)CCC1 -> C.CC1=CCCC(C)=C1O | 18.2 ± 0.4 | 81.0 ± 0.4
CC1=C(O)C(C)(C)CCC1 -> CC(=C=O)CCCC(C)C | 18.8 ± 0.4 | 91.4 ± 0.4
CC1=C(O)C(C)(C)CCC1 -> C=CC(C)(C)C(O)C(=C)C | 27.8 ± 0.4 | 97.0 ± 0.4
CC1OCO1.CN(C)NC#N -> CC1OCO1.CN(C)N=C=N | 6.5 ± 0.8 | 45.4 ± 0.8